Addition, calculated (gas phase, electronic energies; relative to separate molecules; closed-shell steps only)

(reaction energy, barrier; eV)
CCN=C=N.S → CC/N=C(/N)S: -0.87 ± 0.02, 1.14 ± 0.02
CSC1=CC(=O)NC1=O.NO → CSC1=CC(O)(ON)NC1=O: 0.04 ± 0.03, 1.77 ± 0.03
N=C=NCB(O)O.NO → N=C(NCB(O)O)ON: -1.03 ± 0.03, 1.84 ± 0.03
CCCN=C=N.c1cc[nH]c1 → CCCN=C=NC1C=CNC1: 0.36 ± 0.03, 2.10 ± 0.03
N#Cc1ccc(CN=C=N)cc1.O → N=C=NCc1ccc(C(=N)O)cc1: -0.41 ± 0.04, 2.43 ± 0.04
N=C=NCCl.Oc1ccccc1 → N=C(/N=C/Cl)[C@@H]1C=CC=C[C@H]1O: 0.57 ± 0.04, 2.51 ± 0.04